Computed activation energies (electronic energies, gas phase; ±9 kJ/mol)

product, barrier (kJ/mol)

# C[C@H](Cl)[C@@H]1S[C@@]12NO2
C[C@H](Cl)[C@@H]1SNC1=O	80